Computed activation energies (electronic energies, gas phase)

From [O-]CC(Br)Oc1ccccc1
→ [Br-].c1ccc(OC2CO2)cc1: Ea = 1.7 ± 0.8 kcal/mol
→ O=CCOc1ccccc1.[Br-]: Ea = 15.0 ± 0.8 kcal/mol

From CS(=O)(=O)C(Br)C[O-]
→ C=S(=O)([O-])C(Br)CO: Ea = 5.7 ± 0.6 kcal/mol
→ C=O.CS(=O)([O-])=CBr: Ea = 15.4 ± 0.6 kcal/mol
→ CS1(=O)([O-])OCC1Br: Ea = 21.8 ± 0.6 kcal/mol
→ CS(=O)(=O)CC=O.[Br-]: Ea = 28.1 ± 0.6 kcal/mol
→ CS(=O)([O-])=C(Br)CO: Ea = 31.0 ± 0.6 kcal/mol
→ BrC1CO1.CS(=O)[O-]: Ea = 35.0 ± 0.7 kcal/mol
→ CS(=O)(=O)C1CO1.[Br-]: Ea = 39.3 ± 0.6 kcal/mol
→ COCC(Br)S(=O)[O-]: Ea = 55.6 ± 0.8 kcal/mol

From CC(C)(C)C(Br)C[O-]
→ CC(C)(C)C1CO1.[Br-]: Ea = 3.7 ± 0.6 kcal/mol
→ CC(C)(C)[C-](Br)CO: Ea = 34.4 ± 0.6 kcal/mol

From [O-]CC(F)Br
→ FC1CO1.[Br-]: Ea = 2.6 ± 0.4 kcal/mol
→ O=CCF.[Br-]: Ea = 17.8 ± 0.4 kcal/mol
→ BrC1CO1.[F-]: Ea = 29.4 ± 0.4 kcal/mol
→ OC[C-](F)Br: Ea = 32.1 ± 0.4 kcal/mol
→ F.[O-]/C=C/Br: Ea = 51.8 ± 0.3 kcal/mol

From CC(Br)C[O-]
→ CC1CO1.[Br-]: Ea = 2.4 ± 0.4 kcal/mol
→ C=CCO.[Br-]: Ea = 19.0 ± 0.4 kcal/mol
→ C[C-](Br)CO: Ea = 36.2 ± 0.4 kcal/mol

From C=CCC(Br)C[O-]
→ C=CCC1CO1.[Br-]: Ea = 4.1 ± 0.5 kcal/mol
→ C=C/C=C\CO.[Br-]: Ea = 12.9 ± 0.5 kcal/mol
→ C=[C-]CC(Br)CO: Ea = 17.6 ± 0.5 kcal/mol
→ C=CCCC=O.[Br-]: Ea = 18.1 ± 0.5 kcal/mol
→ C=C/C=C/CO.[Br-]: Ea = 21.8 ± 0.5 kcal/mol
→ C=CC[C-](Br)CO: Ea = 35.6 ± 0.5 kcal/mol

From O=CC(Br)C[O-]
→ C=O.[O-]/C=C/Br: Ea = 13.8 ± 0.4 kcal/mol
→ O=COC[CH-]Br: Ea = 22.8 ± 0.4 kcal/mol
→ O=[C-]C(Br)CO: Ea = 26.6 ± 0.4 kcal/mol

From [O-]C[C@H](Br)[C@@H]1CO1
→ C1O[C@H]1[C@@H]1CO1.[Br-]: Ea = 3.6 ± 0.5 kcal/mol
→ [O-][C@H]1COC[C@@H]1Br: Ea = 17.5 ± 0.5 kcal/mol
→ [O-]C[C@H]1OC[C@@H]1Br: Ea = 19.1 ± 0.5 kcal/mol
→ OC/C=C1/CO1.[Br-]: Ea = 22.0 ± 0.5 kcal/mol
→ [O-]COC/C=C\Br: Ea = 30.4 ± 0.5 kcal/mol
→ [O-]C/C=C(\Br)CO: Ea = 33.8 ± 0.5 kcal/mol
→ O=C/C=C\CO.[Br-]: Ea = 44.0 ± 2.1 kcal/mol